Calculated start, saddle point and product (gas phase, no zero-point energy; machine-learned potential, ±0.7 kcal/mol)

CC1CSC(Br)=C(O)C1 → C=C(O)C(=S)Br.C=CC (retro-[4+2] cycloaddition)

18
reactant, positions in Å
C 0.829 1.873 -0.686
C -0.214 0.838 -0.288
C -0.529 -0.116 -1.450
S 0.397 -1.675 -1.360
C -0.273 -2.174 0.176
Br -1.000 -3.903 0.345
C -0.343 -1.272 1.164
O -0.980 -1.555 2.332
C 0.282 0.075 0.961
H 1.736 1.372 -1.027
H 1.094 2.511 0.157
H 0.465 2.508 -1.493
H -1.145 1.347 -0.028
H -0.271 0.340 -2.406
H -1.584 -0.382 -1.467
H -0.889 -0.805 2.923
H 1.359 -0.074 0.844
H 0.136 0.698 1.847

18
transition state, 49.5 kcal/mol above the reactant
C 0.465 2.096 -0.692
C -0.490 0.937 -0.595
C -0.589 0.025 -1.627
S 0.718 -1.966 -1.154
C -0.004 -2.287 0.287
Br -1.142 -3.798 0.507
C -0.048 -1.316 1.315
O -0.897 -1.545 2.353
C 0.578 -0.102 1.134
H 1.382 1.792 -1.196
H 0.730 2.497 0.285
H 0.020 2.907 -1.271
H -1.336 1.042 0.071
H 0.010 0.162 -2.518
H -1.474 -0.584 -1.735
H -0.761 -0.863 3.015
H 1.422 -0.052 0.466
H 0.486 0.662 1.897

18
product, 35.6 kcal/mol relative to the reactant
C 0.023 2.234 -1.279
C -0.907 1.070 -1.154
C -0.866 -0.013 -1.929
S 1.418 -2.257 -0.577
C 0.322 -2.234 0.598
Br -1.187 -3.401 0.568
C 0.325 -1.319 1.756
O -0.316 -1.810 2.849
C 0.890 -0.108 1.684
H 0.756 2.064 -2.066
H 0.557 2.412 -0.344
H -0.524 3.148 -1.510
H -1.661 1.129 -0.376
H -0.129 -0.112 -2.716
H -1.563 -0.828 -1.797
H -0.301 -1.140 3.538
H 1.369 0.205 0.772
H 0.867 0.568 2.529

Changing bonds at start, saddle and product (Å; atoms numbered as listed): C2–C9 1.54, 2.28, 3.56; C3–S4 1.82, 2.43, 3.47